Computed reactant, transition state and product (gas phase, electronic energies; machine-learned potential, ±0.6 kcal/mol)

CCPC1(C=N)NCN1 → CC/P=C(\C=N)NCN

21
reactant, positions in Å
C -1.528 2.844 -0.001
C -0.594 1.696 0.369
P 0.046 0.845 -1.136
C 0.592 -0.757 -0.345
C 1.884 -0.529 0.386
N 1.940 -0.657 1.650
N -0.420 -1.490 0.438
C -0.138 -2.670 -0.407
N 0.749 -1.887 -1.302
H -2.399 2.477 -0.544
H -1.025 3.577 -0.632
H -1.884 3.356 0.891
H -1.099 0.966 1.001
H 0.269 2.074 0.920
H -1.187 0.304 -1.567
H 2.733 -0.259 -0.246
H 2.879 -0.474 1.995
H -0.106 -1.599 1.398
H 0.407 -3.466 0.103
H -1.021 -3.083 -0.892
H 0.289 -1.683 -2.181

21
transition state, 42 kcal/mol above the reactant
C -1.277 2.985 -0.051
C -0.271 1.873 0.234
P -0.246 0.676 -1.201
C 0.600 -0.778 -0.374
C 1.638 -0.546 0.659
N 1.376 -0.769 1.885
N -0.593 -1.568 0.146
C -0.188 -2.674 -0.765
N 0.931 -1.887 -1.312
H -2.287 2.583 -0.128
H -1.050 3.486 -0.993
H -1.269 3.734 0.740
H -0.528 1.371 1.168
H 0.724 2.305 0.361
H -1.270 -0.658 -0.424
H 2.592 -0.170 0.288
H 2.170 -0.542 2.478
H -0.594 -1.749 1.149
H 0.144 -3.555 -0.223
H -0.973 -2.935 -1.473
H 0.757 -1.596 -2.267

21
product, -13 kcal/mol relative to the reactant
C -0.090 3.603 -0.343
C 0.536 2.237 -0.071
P -0.222 0.977 -1.207
C 0.284 -0.500 -0.547
C 1.069 -0.616 0.710
N 0.487 -0.668 1.843
N -1.572 -2.716 0.394
C -0.375 -2.865 -0.394
N 0.054 -1.706 -1.190
H -1.159 3.588 -0.137
H 0.040 3.893 -1.386
H 0.363 4.372 0.280
H 0.379 1.945 0.966
H 1.613 2.280 -0.247
H -2.362 -2.462 -0.184
H 2.155 -0.650 0.594
H 1.174 -0.738 2.591
H -1.443 -1.986 1.084
H 0.439 -3.127 0.276
H -0.503 -3.685 -1.096
H -0.482 -1.588 -2.039

Changing bonds at start, saddle and product (Å; atoms numbered as listed): P3–H15 1.41, 1.85, 4.18; C4–N7 1.47, 1.52, 3.04; N7–H15 2.80, 1.27, 1.01